Isomers by computed energy, eV (gas phase, no zero-point energy; best shapes found; ±0.02 eV)

| isomer | energy |
|---|---|
| CC#CC1=C(C(C)=O)OCC1 | 0.00 |
| C=C(C)/C=C1/CCOC1=C=O | 0.43 |
| CC(C)=C=C1CCOC1=C=O | 0.93 |
| C=C(C)C#CC(=C=O)OCC | 1.54 |
| CC1(C)C#CCCOC#CO1 | 3.04 |